Loss of water, calculated barrier (gas phase, electronic energies; closed-shell steps only; machine-learned potential, ±0.6 kcal/mol)

barrier in kcal/mol
- ON/C=C1/CC(O)O1 → N=CC(=O)CC=O.O: 33.0
- CN(O)CC(C)(C)C#N → C/N=C/C(C)(C)C#N.O: 59.8
- CC(F)(CF)CNO → CC(F)(C=N)CF.O: 61.4
- O[C@@H]1CO[C@H](F)SN1 → FC1OCC=NS1.O: 62.3
- OCC(O)(CCl)C(O)=S → O.OCC1(CCl)OC1=S: 64.6
- CCC(O)CN[SiH3] → CC/C=C/N[SiH3].O: 72.0
- CC(C)(Br)C(C)(O)OCO → C=C(OCO)C(C)(C)Br.O: 72.7
- ON/C=C1/CC(O)O1 → N=C=C1CC(O)O1.O: 73.0
- O[C@@H]1CO[C@H](F)SN1 → FC1OC=CNS1.O: 73.8
- OCCCOCBr → C=CCOCBr.O: 75.4